Calculated relative energies of isomers, kJ/mol (gas phase, no zero-point energy; best shapes found)

isomer,energy
COP(=O)(OC)Oc1ccco1,0
COP(=O)(OC)O/C=C\C=C=O,57 ± 4
COP1(O)(Oc2ccco2)CO1,194 ± 4

isomer,energy
O=C(O)CCC(=O)OCS,0
O=C(O)CCC1(O)OCS1,89 ± 3
O=C(CC=C(O)O)OCS,92 ± 3
OC1(O)CC=C(OCS)O1,148 ± 3
OC1=CCC(O)(OCS)O1,158 ± 3

isomer,energy
C=CCOC(=O)CP(=O)(O)O,0
C=CCOP(=O)(O)CC(=O)O,8 ± 3
C=CCO/C(O)=C/P(=O)(O)O,62 ± 3
C=CCOP1(O)(O)CC(=O)O1,106 ± 3

isomer,energy
C#Cc1ccc(OC)o1,0
C#CC#CCC(=O)OC,38 ± 2
C#CC(=O)CC#COC,184 ± 2

isomer,energy
CCc1ccc(Cl)o1,0
C/C=C1/C=CC(Cl)O1,34 ± 2
CCC=C=CC(=O)Cl,74 ± 2
CC=C=CCC(=O)Cl,82 ± 2
ClC1C=CC2(CC2)O1,98 ± 2
CC=C=C/C=C(\O)Cl,139 ± 2

isomer,energy
CC(=O)Cc1ccc(CC(=O)O)o1,0
CC(=O)CC(=O)/C=C\C=C\C(=O)O,60 ± 2
CC(=O)Cc1ccc(C=C(O)O)o1,96 ± 2

isomer,energy
CNCC(=C=O)CO,0
C=C=C(O)OCNC,109 ± 2
CNCOC#CCO,138 ± 2

isomer,energy
COC(=O)/C=C\C=S,0
COc1ccc(S)o1,26 ± 2
CO/C(S)=C\C=C=O,92 ± 2
S[C@@H]1C=C[C@@]2(CO2)O1,99 ± 2
COC=C=CC(=O)S,119 ± 2

isomer,energy
CC1(Br)OCPCP1,0
C=[PH]1CPC(C)(Br)O1,20 ± 2
C=PCPC(C)(O)Br,41 ± 2
C/C(Br)=P/CPCO,66 ± 2
CC1(Br)OCP2C[PH2]21,161 ± 2

isomer,energy
CC(=O)C[SiH2]/C(O)=C/C=O,0
CC(=O)C[SiH2]C(=O)CC=O,27 ± 3
CC1=C[SiH2]C(O)(CC=O)O1,40 ± 3
C/C(O)=C/[SiH2]C(=O)CC=O,52 ± 3
CC(=O)[C@@H]1[SiH2][C@]1(O)CC=O,114 ± 3
C=C1O[C@@]2(O)CCO[C@@H]1[SiH2]2,120 ± 3